Isomers, calculated energies in kcal/mol (gas phase, no zero-point energy; best shapes found; ±0.6 kcal/mol)

C[C@@]1(CN)S[C@@H]1N  0
C=C(CN)C(N)S  10
C=C(CN)C([NH3+])[S-]  32

CCP1CCN(N)C1=O  0
CCP(C=O)C/C=N/N  27
CCP1C[CH-]N([NH3+])C1=O  73